Calculated start, saddle point and product (gas phase, no zero-point energy; machine-learned potential, ±1.8 kJ/mol)

NC1=CCCB1 → [NH2+]=C1[BH2-]CC=C1 (hydrogen shift)

Start (Å)
N -0.24 1.33 1.90
C -0.11 0.54 0.76
C 0.47 -0.69 0.71
C 0.41 -1.36 -0.63
C -0.30 -0.36 -1.56
B -0.66 0.85 -0.65
H -0.34 2.31 1.72
H 0.42 1.15 2.64
H 0.94 -1.17 1.56
H -0.13 -2.31 -0.56
H 1.42 -1.61 -0.98
H -1.19 -0.80 -2.03
H 0.33 -0.06 -2.39
H -1.24 1.85 -0.97

Saddle point (Å), 222 kJ/mol above the start
N -0.02 1.37 1.79
C 0.01 0.42 0.81
C 0.81 -0.67 0.65
C 0.23 -1.22 -0.61
C 0.20 -0.22 -1.65
B -0.94 0.15 -0.46
H -0.52 2.22 1.59
H 0.80 1.51 2.35
H 1.61 -1.10 1.23
H -1.30 -1.07 -0.23
H 0.05 -2.27 -0.79
H -0.21 -0.50 -2.61
H 1.02 0.48 -1.65
H -1.96 0.58 -0.90

Product (Å), 47 kJ/mol from the start
N -0.17 1.00 1.87
C -0.07 0.34 0.74
C 0.95 -0.66 0.55
C 0.90 -1.12 -0.72
C -0.12 -0.47 -1.59
B -0.98 0.47 -0.56
H -0.89 1.69 1.97
H 0.43 0.83 2.65
H 1.65 -0.99 1.31
H -2.04 -0.05 -0.26
H 1.57 -1.90 -1.07
H -0.68 -1.22 -2.15
H 0.42 0.12 -2.35
H -1.16 1.63 -0.86

Changing bonds at start, saddle and product (Å; atoms numbered as listed): C4-H10 1.09, 1.58, 3.17; B6-H10 3.21, 1.29, 1.22